Isomers, calculated energies in kJ/mol (gas phase, electronic energies; best shapes found; ±3 kJ/mol)

CC(=N)C(=C=S)C(C)C < C/C(C=C=S)=N\C(C)C < CC(=C=C=S)NC(C)C < CC1=C2S[C@@H]2C[C@@H](C)N1
0, 29, 32, 37